Calculated relative energies of isomers, kcal/mol (gas phase, electronic energies; best shapes found; machine-learned potential)

O=C=CC(F)C=O  0
O=C1O[C@@H]2[C@H](F)[C@H]12  13 ± 1
O=C=C[C@@H]1O[C@H]1F  15 ± 1

COC1(C)CN=C1C=S  0
COC1(C)CNC1=C=S  10 ± 1
C=[O+]C1(C)CN/C1=C\[S-]  35 ± 2
C/[O+]=C(/C)CNC#C[S-]  48 ± 2